Calculated reactions and barriers (electronic energies, gas phase; relative to separate molecules; from a machine-learned potential)

CC(C=[CH2:4])=[CH2:3].CS[C:1](C)=[O:2] → CS[C:1]1(C)[O:2][CH2:3]C(C)=C[CH2:4]1 ([4+2] cycloaddition): formed C1-C4, O2-C3; barrier 159 ± 3 kJ/mol   ΔE -58 ± 3 kJ/mol

C=C[C:4](C)=[CH2:3].CSC([CH3:1])=[O:2] → C=C[C:4](C)([O:2]C(SC)=[CH2:1])[CH3:3] (addition): broken C1-H5; formed O2-C4, H5-C3; barrier 183 ± 3 kJ/mol   ΔE +49 ± 3 kJ/mol

CC(C=[CH2:3])=[CH2:2].CSC(=O)[CH3:1] → CSC(=O)[CH2:1][CH2:2]/C(C)=C\[CH3:3] (addition): broken C1-H4; formed C1-C2, H4-C3; barrier 226 ± 9 kJ/mol   ΔE -85 ± 3 kJ/mol

C=C(C)[CH:2]=[CH2:3].CSC(=O)[CH3:1] → C=C(C)[CH2:2][CH2:3][CH2:1]C(=O)SC (addition): broken C1-H4; formed C1-C3, H4-C2; barrier 322 ± 3 kJ/mol   ΔE -83 ± 3 kJ/mol